Calculated reaction energies (electronic energies, gas phase; reactants and products apart; closed-shell steps only)

CC(C)(C)BN.CC(C)N=S
- CC(C)N[S+]1N[BH-]1C(C)(C)C: energy change -0.30 ± 0.09 eV

CC/C=C(\C)CP
- CCCC1(C)CP1: energy change -0.16 ± 0.02 eV
- C.C=CC(=C)CP: energy change +0.81 ± 0.02 eV

C=C(S)B(C)O.O=CC1(Br)NN1
- CB(O)C(=S)CC(O)C1(Br)NN1: energy change -0.94 ± 0.04 eV
- C=C(SC(O)C1(Br)NN1)B(C)O: energy change -0.75 ± 0.04 eV
- CB(O)[C@@H](S)CN1N[C@]1(Br)C=O: energy change -0.56 ± 0.04 eV